Calculated start, saddle point and product (electronic energies, gas phase; machine-learned potential, ±1.5 kcal/mol)

CC[C@H](C)C#C[C@@](C)(N)N=O → C=C(N)C#CC(C)CC.N=O

25
reactant, positions in Å
C -0.5 -2.4 1.8
C 0.9 -2.2 1.2
C 0.9 -1.7 -0.3
C 2.3 -1.6 -0.8
C 0.2 -0.4 -0.4
C -0.3 0.7 -0.5
C -1.0 2.0 -0.5
C -0.0 3.1 -0.7
N -2.0 2.0 -1.5
N -1.5 2.2 0.9
O -2.7 2.3 1.0
H -0.5 -2.7 2.8
H -1.0 -1.4 1.8
H -1.1 -3.1 1.2
H 1.4 -3.2 1.2
H 1.5 -1.5 1.8
H 0.3 -2.4 -0.9
H 2.9 -0.9 -0.3
H 2.3 -1.3 -1.9
H 2.8 -2.6 -0.8
H 0.5 3.0 -1.6
H 0.7 3.1 0.1
H -0.5 4.1 -0.7
H -2.6 2.9 -1.4
H -2.6 1.2 -1.4

25
transition state, 45.0 kcal/mol above the reactant
C -0.5 -2.4 1.5
C 0.9 -2.3 0.9
C 0.9 -1.8 -0.6
C 2.3 -1.8 -1.1
C 0.2 -0.5 -0.6
C -0.3 0.6 -0.7
C -0.9 1.9 -0.7
C -0.1 3.1 -0.6
N -2.2 2.0 -1.1
N -1.1 2.6 1.5
O -2.2 3.1 1.5
H -0.5 -2.8 2.5
H -1.0 -1.5 1.5
H -1.2 -3.1 0.9
H 1.4 -3.3 0.9
H 1.5 -1.6 1.5
H 0.3 -2.5 -1.2
H 2.9 -1.1 -0.5
H 2.3 -1.4 -2.2
H 2.7 -2.7 -1.1
H 1.0 3.0 -0.6
H -0.2 3.4 0.8
H -0.5 4.0 -1.0
H -2.7 2.8 -0.8
H -2.7 1.2 -0.9

25
product, 21.7 kcal/mol relative to the reactant
C -0.4 -2.5 1.4
C 1.0 -2.4 0.7
C 0.9 -1.8 -0.7
C 2.3 -1.8 -1.4
C 0.3 -0.5 -0.8
C -0.2 0.6 -0.8
C -0.8 1.9 -0.8
C -0.1 3.0 -0.6
N -2.2 1.9 -0.9
N -1.7 3.5 2.3
O -2.6 4.0 1.5
H -0.2 -2.9 2.4
H -0.9 -1.6 1.4
H -1.0 -3.2 0.8
H 1.5 -3.3 0.7
H 1.6 -1.7 1.3
H 0.3 -2.5 -1.3
H 3.0 -1.1 -0.8
H 2.2 -1.4 -2.4
H 2.8 -2.8 -1.4
H 1.0 3.0 -0.6
H -1.0 3.0 1.7
H -0.6 4.0 -0.6
H -2.7 2.7 -0.6
H -2.6 1.0 -0.6

Bond lengths, start to saddle to product (Å; atoms in order): C7-N10 1.57, 2.31, 3.53; C8-H22 1.09, 1.42, 2.46; N10-H22 2.56, 1.29, 1.05